[R]C=CC#N with hydrogen cyanide (addition): computed barriers for 7 substituents R (electronic energies, gas phase; relative to separate molecules; closed-shell steps only; lowest routes found; machine-learned potential, ±0.6 kcal/mol)

R = amino: C#N.N#C/C=C/N → N#CC(N)C=C=N

| R | barrier (kcal/mol) | reaction energy (kcal/mol) |
|---|---|---|
| amino | 51.2 | 7.8 |
| 2-hydroxyethyl | 60.0 | -1.4 |
| ethyl | 60.1 | -0.7 |
| carboxymethyl | 60.4 | -1.5 |
| hydroxymethyl | 61.1 | -2.0 |
| dihydroxyboryl | 61.7 | -0.6 |
| methylsulfinyl | 62.7 | -1.6 |